Lowest calculated barriers found (gas phase, no zero-point energy; products apart; closed-shell steps only; from a machine-learned potential, ±2 kJ/mol)

reaction, barrier, reaction energy (kJ/mol)
CC[C@H]1C=C[C@H](OC(F)(F)F)C=C1 >> CCC1=C[C@@H]2[C@H](C1)[C@@H]2OC(F)(F)F  230  43
C=NC(C)=C=COC >> C#C/C(C)=N\COC  213  -9
C=NC(C)=C=COC >> C#CC(C)N=C.C=O  228  65
C=NC(C)=C=COC >> COC1=CC(C)=NC1  263  -186
C=NC(C)=C=COC >> C=N/C(C)=C(/C)C=O  278  -151